Lowest calculated barriers found (gas phase, no zero-point energy; products apart; machine-learned potential)

reaction, barrier, reaction energy (kcal/mol)
CC(=O)OCCCP(C)C >> C=CCP(C)C.CC(=O)O  54 ± 1  14 ± 1
CC(=O)OCCCP(C)C >> C=C(O)OCCCP(C)C  74 ± 1  27 ± 1
CC(=O)OCCCP(C)C >> C=CP(C)C.COC(C)=O  92 ± 2  26 ± 1